Lowest calculated barriers found (gas phase, no zero-point energy; products apart, ions in contact; ±0.6 kcal/mol)

FC(F)(F)/[O+]=C/C1CC1
  [CH2+][C@H]1C[C@@H]1OC(F)(F)F   Ea = 19 kcal/mol, energy change +18 kcal/mol
  C/C=C\C=[O+]\C(F)(F)F   Ea = 36 kcal/mol, energy change -8 kcal/mol
  F[CH+]C1CC1.O=C(F)F   Ea = 47 kcal/mol, energy change +8 kcal/mol
  C=C[CH+]COC(F)(F)F   Ea = 57 kcal/mol, energy change +10 kcal/mol
  FCC/C=C/[O+]=C(F)F   Ea = 65 kcal/mol, energy change +21 kcal/mol

CC1(C(N)=O)C=CC1
  C=C/C=C(/C)C(N)=O   Ea = 32 kcal/mol, energy change -10 kcal/mol
  CC1(C(=N)O)C=CC1   Ea = 46 kcal/mol, energy change +12 kcal/mol
  CC1=CCC1.N=C=O   Ea = 62 kcal/mol, energy change +15 kcal/mol
  C[C@]12C=C[C@H]1[C@@]2(N)O   Ea = 64 kcal/mol, energy change +44 kcal/mol
  C[C@@]12C[C@@H](C1)NC2=O   Ea = 78 kcal/mol, energy change -4 kcal/mol
  CC1C=CC1.N=C=O   Ea = 85 kcal/mol, energy change +18 kcal/mol

CCO/C(CC)=C(\C)F
  C=C.CCC(=O)C(C)F   Ea = 45 kcal/mol, energy change +4 kcal/mol
  CC=C=C(C)F.CCO   Ea = 84 kcal/mol, energy change +31 kcal/mol